Computed reactions, easiest found (gas phase, no zero-point energy; products apart; ±0.3 kcal/mol)

Reactions of CCC(O)CC=O
→ C=CO.CCC=O: ΔE 24.4 kcal/mol, activation energy 40.2 kcal/mol
→ CC[C@H]1C[C@H](O)O1: ΔE 12.6 kcal/mol, activation energy 53.5 kcal/mol
→ CC[C@H]1C[C@@H](O)O1: ΔE 12.3 kcal/mol, activation energy 54.4 kcal/mol
→ CCC(O)/C=C\O: ΔE 7.6 kcal/mol, activation energy 55.4 kcal/mol
→ C/C=C\O.C=CO: ΔE 32.9 kcal/mol, activation energy 61.2 kcal/mol
→ C/C=C/O.C=CO: ΔE 33.1 kcal/mol, activation energy 61.7 kcal/mol
→ CC/C=C/C=O.O: ΔE 12.0 kcal/mol, activation energy 62.6 kcal/mol  (loss of water)
→ CC/C=C\C=O.O: ΔE 14.7 kcal/mol, activation energy 64.6 kcal/mol  (loss of water)
→ CCC(O)/C=C/O: ΔE 10.0 kcal/mol, activation energy 72.4 kcal/mol  ([1,3] hydrogen shift)
→ CC=O.CCC=O: ΔE 15.1 kcal/mol, activation energy 75.9 kcal/mol  (loss of acetaldehyde)
→ O[C@H]1CC[C@@H](O)C1: ΔE -4.2 kcal/mol, activation energy 78.5 kcal/mol
→ O[C@H]1CC[C@H](O)C1: ΔE -3.0 kcal/mol, activation energy 81.0 kcal/mol
→ CC.O=CCC=O: ΔE 18.9 kcal/mol, activation energy 93.2 kcal/mol  (loss of ethane)